Easiest reactions found, calculated (electronic energies, gas phase; reactants and products apart)

{"reactant": "C=C(C=C=O)N(C)N", "reactions_kcal_mol": [{"product": "C=C1C=C(O)NN1C", "reaction_energy": -11.6, "barrier": 37.0, "error": 0.6}, {"product": "C=C1CC(=O)NN1C", "reaction_energy": -27.4, "barrier": 47.5, "error": 0.6}, {"product": "C=N/C(C)=C\\C(N)=O", "reaction_energy": -43.8, "barrier": 52.6, "error": 0.6}, {"product": "Cc1cc(=O)[nH]n1C", "reaction_energy": -40.0, "barrier": 59.9, "error": 0.6}]}

{"reactant": "CC(S)=C(N)N.S=CC1=NS1", "reactions_kcal_mol": [{"product": "C[C@@]([S-])(C(N)=[NH2+])[C@@]1(C=S)NS1", "reaction_energy": -32.5, "barrier": 2.0, "error": 0.8, "type": "addition"}, {"product": "CC(S)(/N=C(/[S-])C=S)C(N)=[NH2+]", "reaction_energy": -38.3, "barrier": 4.5, "error": 0.9}]}

{"reactant": "C[BH2-]O/C(CS(C)=O)=[S+]\\C", "reactions_kcal_mol": [{"product": "CBOC(CS(C)=O)SC", "reaction_energy": -33.2, "barrier": 18.7, "error": 0.7, "type": "[1,3] hydrogen shift"}, {"product": "C=C([OH+][BH2-]C)SC.C=S=O", "reaction_energy": 38.5, "barrier": 49.1, "error": 0.7}, {"product": "C=C(OBC)SC.CSO", "reaction_energy": -13.9, "barrier": 64.0, "error": 1.1}, {"product": "C.C/[S+]=C1/CS(=O)[BH-](C)O1", "reaction_energy": -19.8, "barrier": 65.5, "error": 0.8, "type": "loss of methane"}]}

{"reactant": "C/C=C/CS.COC1=C(Cl)N1", "reactions_kcal_mol": [{"product": "CC[C@@H](CS)[C@]1(Cl)N=C1OC", "reaction_energy": -71.5, "barrier": 2.8, "error": 0.8, "type": "addition"}, {"product": "CO[C@@H]1N[C@@]1(Cl)[C@H](C)/C=C/S", "reaction_energy": -69.7, "barrier": 17.1, "error": 0.8, "type": "addition"}]}